N#CCOc1ccccc1 with 6 partners: lowest computed barriers found (gas phase, electronic energies; relative to separate molecules; ±0.8 kcal/mol)

| partner | products | barrier (kcal/mol) | reaction energy (kcal/mol) |
|---|---|---|---|
| methylborane | CB/N=C\COc1ccccc1 | 4.5 | -41.6 |
| phosphaethene | N#CCOC1=C[C@H]2C=C[C@@H]1CP2 | 17.9 | -8.8 |
| hydroxyborane | N#CCO[C@H]1C=CC=C[C@@H]1BO | 38.2 | 2.3 |
| hydrogen sulfide | N=C(S)COc1ccccc1 | 49.1 | -9.7 |
| methanethiol | CSC(=N)COc1ccccc1 | 50.4 | -14.7 |
| phosphine | N=C(P)COc1ccccc1 | 52.0 | -10.3 |